Calculated reaction path (electronic energies, gas phase; from a machine-learned potential, ±0.7 kcal/mol)

C/C=C1\OC1(CCC)O[SiH3] → C/C=C(\O[SiH3])C(=O)CCC

24
reactant, positions in Å
C -2.73 -2.23 1.07
C -1.34 -1.88 0.63
C -0.92 -0.63 0.52
O -1.44 0.63 0.73
C -0.04 0.47 0.29
C 0.27 0.99 -1.08
C 1.55 0.39 -1.64
C 1.88 0.94 -3.02
O 0.90 0.84 1.22
Si 0.53 1.06 2.82
H -3.30 -1.34 1.29
H -2.70 -2.85 1.97
H -3.25 -2.80 0.30
H -0.64 -2.66 0.38
H -0.57 0.77 -1.73
H 0.37 2.08 -1.01
H 2.38 0.60 -0.95
H 1.44 -0.70 -1.69
H 1.06 0.74 -3.72
H 2.78 0.49 -3.43
H 2.03 2.02 -2.99
H -0.30 2.27 3.01
H 1.84 1.24 3.46
H -0.16 -0.11 3.38

24
transition state, 14.7 kcal/mol above the reactant
C -2.63 -2.13 1.04
C -1.36 -1.54 0.51
C -1.04 -0.25 0.71
O -1.64 0.76 1.31
C 0.09 0.56 0.29
C 0.39 0.94 -1.11
C 1.62 0.15 -1.60
C 1.98 0.54 -3.02
O 0.85 1.07 1.20
Si 0.18 1.24 2.79
H -3.21 -1.37 1.56
H -2.43 -2.95 1.73
H -3.25 -2.53 0.23
H -0.67 -2.15 -0.05
H -0.47 0.72 -1.73
H 0.61 2.00 -1.15
H 2.45 0.34 -0.93
H 1.41 -0.92 -1.54
H 1.16 0.33 -3.71
H 2.86 -0.01 -3.36
H 2.21 1.60 -3.08
H -0.61 2.46 2.90
H 1.47 1.49 3.47
H -0.36 -0.00 3.37

24
product, -31.2 kcal/mol relative to the reactant
C -2.42 -1.95 0.65
C -1.46 -0.97 0.07
C -0.89 0.03 0.76
O -1.18 0.23 2.06
C 0.07 0.99 0.17
C 0.55 0.86 -1.25
C 1.73 -0.11 -1.34
C 2.28 -0.19 -2.76
O 0.50 1.87 0.90
Si -0.60 1.39 3.12
H -2.63 -1.71 1.69
H -2.01 -2.96 0.61
H -3.35 -1.96 0.09
H -1.19 -1.08 -0.97
H -0.26 0.53 -1.91
H 0.86 1.85 -1.57
H 2.51 0.22 -0.66
H 1.41 -1.10 -1.01
H 1.51 -0.53 -3.45
H 3.11 -0.88 -2.82
H 2.62 0.79 -3.10
H -1.03 2.76 2.80
H 0.83 1.29 3.41
H -1.33 0.98 4.34

Bond lengths, start to saddle to product (Å; atoms in order): O4-C5 1.48, 2.02, 2.39; O9-Si10 1.66, 1.74, 2.52; O4-Si10 2.90, 2.39, 1.67